[R]COC(=S)CBr ([1,3] hydrogen shift): calculated barriers for 5 substituents R (gas phase, no zero-point energy; closed-shell steps only; lowest routes found; ±0.6 kcal/mol)

R = dihydroxyboryl: OB(O)COC(=S)CBr → OB(O)CO/C(S)=C\Br

barrier, reaction energy (kcal/mol)
R = H, 59, 18
R = chloro, 60, 14
R = chloromethyl, 62, 17
R = hydroxymethyl, 62, 15
R = dihydroxyboryl, 65, 17